Computed reactions and barriers (gas phase, electronic energies; relative to the pair in contact; products in contact; from a machine-learned potential, ±0.019 eV)

C[C:1](=O)O[O-:2].[NH3:3] → C[C:1]([O-])(O[OH:2])[NH2:3] (addition): broken H4–N3; formed C1–N3, O2–H4; activation energy 1.18 eV, energy change +0.20 eV

CC(=O)[O:1][O-:2].[NH3:3] → CC(=O)[O-:1].[OH:2][NH2:3] (exchange): broken O1–O2, N3–H4; formed O2–N3, O2–H4; activation energy 1.41 eV, energy change -1.56 eV

C[C:1](=O)[O:2][O-:3].[NH3:4] → C[C:1]([O-])=[NH:4].[OH:2][OH:3] (exchange): broken C1–O2, N4–H5, N4–H6; formed C1–N4, O2–H5, O3–H6; activation energy 2.77 eV, energy change -0.39 eV

* * *

[N-]=[N+]=C[NH2:1].[NH4+:2] → [N-]=[N+]=C[NH3+:1].[NH3:2] (hydrogen transfer between molecules): broken N2–H3; formed N1–H3; activation energy 0.09 eV, energy change +0.04 eV

* * *

[N-]=[N+]=[CH:1]F.[NH4+:2] → N#[N+][CH2:1]F.[NH3:2] (hydrogen transfer between molecules): broken N2–H3; formed C1–H3; activation energy 0.05 eV, energy change -0.35 eV

* * *

[N-]=[N+:2]=[CH:1]C(N)=O.[N-]=[N+]=[N-:3] → N#[N:2].[N-]=N/[N:3]=[CH:1]/C(N)=O (substitution at carbon): broken C1–N2; formed C1–N3; activation energy 1.71 eV, energy change -0.62 eV

[N+](=[N-:3])=[N-:4].[N-]=[N+]=C[C:1](N)=[O:2] → [N-]=[N+]=C[C:1]1(N)[O:2][N:3]=N[N-:4]1 ([3+2] cycloaddition): formed C1–N4, O2–N3; activation energy 2.44 eV, energy change +2.26 eV

[N-]=[N+:2]=[N-:3].[N-]=[N+]=CC(=O)[NH2:1] → N#[N:2].[N-]=N/C=C(\[O-])[NH+:1]=[NH:3] (exchange): broken N1–H4, N2–N3; formed N1–N3, H4–N3; activation energy 2.98 eV, energy change +0.65 eV